Easiest reactions found, calculated (gas phase, no zero-point energy; relative to the pair in contact; products in contact; machine-learned potential)

reaction, reaction energy, barrier (kcal/mol)
C=C=CCl.CC#[O+]>>C#CC(Cl)C(C)=[OH+]  -8.1 ± 0.5  13.7 ± 0.5
C=C=CCl.CC#[O+]>>C#CC/[O+]=C(/C)Cl  -2.7 ± 0.5  22.4 ± 0.5
C=C=CCl.CC#[O+]>>C=C=C/[O+]=C(/C)Cl  -3.5 ± 0.5  25.3 ± 0.5
C=C=CCl.CC#[O+]>>C=C=O.[CH2+]/C=C/Cl  +5.3 ± 0.5  25.8 ± 0.5
C=C=CCl.CC#[O+]>>C=C=[O+]C(=C)CCl  +11.2 ± 0.5  33.5 ± 0.5
C=C=CCl.CC#[O+]>>C=C=[O+]/C(C)=C\Cl  +10.3 ± 0.5  34.5 ± 0.5
C=C=CCF.CC#[O+]>>C=C=CC/[O+]=C(/C)F  -9.4 ± 0.6  9.1 ± 0.6
C=C=CCF.CC#[O+]>>[CH2+]/C(=C/CF)C(C)=O  -3.0 ± 0.6  13.0 ± 0.6
C=C=CCF.CC#[O+]>>C=C=[O+]/C(C)=C/CF  +14.2 ± 0.6  33.9 ± 0.6
C=C=C.CC#[O+]>>C=C=[O+]C(=C)C  +6.0 ± 0.2  23.4 ± 0.3
C=C=Cc1ccc(OC)cc1.[NH4+]>>C=CC=C1C=CC(=[O+]C)C=C1.N  -11.2 ± 0.8  16.3 ± 0.9
C=C=CS.[NH4+]>>C=CC=[SH+].N  +3.4 ± 0.4  16.6 ± 0.4
C=C=CS.[NH4+]>>C=C([NH3+])CS  -23.9 ± 0.3  41.1 ± 0.3
C=C=CC.[NH4+]>>N.[CH2+]/C=C\C  +11.8 ± 0.3  22.4 ± 0.4
C=C=CC.[NH4+]>>C/C=C(/C)[NH3+]  -29.0 ± 0.3  26.2 ± 0.3
C=C=CC.[NH4+]>>C=C([NH3+])CC  -25.5 ± 0.3  29.9 ± 0.3
C=C=CC.[NH4+]>>C/C=C/C[NH3+]  -28.7 ± 0.3  42.9 ± 0.4
C=C=Cc1ccc(Cl)cc1.[NH4+]>>C=C[CH+]c1ccc(Cl)cc1.N  -2.5 ± 0.8  20.5 ± 0.8
C=C=Cc1ccc(Cl)cc1.[NH4+]>>C=C([NH3+])Cc1ccc(Cl)cc1  -20.2 ± 0.8  39.6 ± 0.8
C=C=CN(C)C.[N-]=[N+]=[N-]>>C=C(C=[N+](C)C)[N-]N=[N-]  +16.4 ± 0.6  23.3 ± 0.7
C=C=CN(C)C.[N-]=[N+]=[N-]>>C=C1N=N[N-]C1N(C)C  -25.8 ± 0.7  25.8 ± 0.6